Isomers by computed energy, kJ/mol (gas phase, no zero-point energy; best shapes found; ±3 kJ/mol)

| isomer | energy |
|---|---|
| C=C1BOC(Br)=C1 | 0 |
| C=C1BC1C(=O)Br | 234 |
| B=C1C=C(Br)OC1 | 290 |

| isomer | energy |
|---|---|
| CCOC(=S)NC(C)=N | 0 |
| CCOC(=S)CC(=N)N | 14 |
| CCOC1(S)CC(=N)N1 | 102 |

| isomer | energy |
|---|---|
| N=C(CBr)C(Cl)/N=C/N | 0 |
| N=C(/C=N\C(N)Cl)CBr | 57 |
| N/C=N/[C@H]1N[C@]1(Cl)CBr | 64 |
| N=CN[C@H]1N[C@]1(Cl)CBr | 74 |
| N/C=N/[CH-]/[NH+]=C(/Cl)CBr | 131 |